Isomers by computed energy, kJ/mol (electronic energies, gas phase; best shapes found)

| isomer | energy |
|---|---|
| C=C(OC)C(=S)C(=N)N | 0 |
| C[C@@]12OC[C@]1(C(=N)N)S2 | 4 ± 3 |
| C=C1OCC1(S)C(=N)N | 14 ± 3 |
| N=C(N)C1=C(CS)OC1 | 25 ± 3 |

---

| isomer | energy |
|---|---|
| OCCC(=S)CO | 0 |
| O/C=C(/S)CCO | 13 ± 2 |
| OCC1(S)CCO1 | 40 ± 2 |
| OCCC1(S)CO1 | 67 ± 2 |

---

| isomer | energy |
|---|---|
| C/C=N\O/C=C(\F)P | 0 |
| C/C=N\OCC(F)=P | 7 ± 2 |
| C=CN1O[C@@H]1[C@@H](F)P | 84 ± 2 |

---

| isomer | energy |
|---|---|
| CC1C[SiH2]C(=C=S)C1 | 0 |
| C[C@@H]1CC(=C=S)[C@@H]1[SiH3] | 148 ± 2 |
| C[C@@H]1C[C@]2(C=S)[SiH2][C@H]12 | 157 ± 2 |
| C[C@@H]1C[C@@H](C#[S+])[C@@H]1[SiH2-] | 328 ± 9 |

---

| isomer | energy |
|---|---|
| O=CN1CCNCOC1 | 0 |
| C=NCOCN(C)C=O | 69 ± 3 |
| CN1COC=NCC1O | 71 ± 3 |
| C=N[C@@H]1OCN(C)[C@H]1O | 94 ± 3 |

---

| isomer | energy |
|---|---|
| CC(O[SiH3])C(=C=O)CP | 0 |
| CC(=O)C(CP)C(=O)[SiH3] | 47 ± 3 |
| C[C@@H]1O[C@@]12CPO[C@@H]2[SiH3] | 60 ± 3 |
| CC(O)/C(=C/P)C(=O)[SiH3] | 93 ± 3 |
| C=CC(O)(CP)C(=O)[SiH3] | 105 ± 3 |
| C[C@@H]1O[C@]1(CP)C(=O)[SiH3] | 135 ± 3 |
| C[C@@H]1O[C@@]12CP[C@@]2(O)[SiH3] | 141 ± 3 |
| C=CO/C(CP)=C(\O)[SiH3] | 154 ± 3 |

---

| isomer | energy |
|---|---|
| N=CC(=C=NO)C(=O)C#CN | 0 |
| NC#CC(=O)C1=CN/C1=N\O | 7 ± 3 |
| N=C=C=C(O)C1=CN/C1=N\O | 27 ± 3 |
| NC#C/C(O)=C1C=NC/1=N\O | 42 ± 3 |
| N/C=C1\C(=O)C12C=N/C2=N\O | 45 ± 3 |
| NC#CC(=O)C1=C(N=O)NC1 | 65 ± 3 |

---

| isomer | energy |
|---|---|
| C=C1CCC(=O)N1N | 0 |
| CC1C=CC(=O)N1N | 7 ± 2 |
| NN1C(=O)C[C@@H]2C[C@@H]21 | 58 ± 2 |
| N[NH+]1C([O-])=CC2CC21 | 215 ± 2 |
| N/N=C(\O)CC1C=C1 | 259 ± 2 |
| C=C(O)N(N)C1C=C1 | 328 ± 2 |
| [NH3+]N1C(=O)CC2C[C-]21 | 369 ± 2 |

---

| isomer | energy |
|---|---|
| NC=C=C=NC(=O)F | 0 |
| NC(F)C#CN=C=O | 14 ± 2 |
| NC(=O)N=C=C=CF | 25 ± 2 |
| NC(F)=C=C=NC=O | 46 ± 2 |
| O=C=NC1=[C-][NH2+]C1F | 184 ± 2 |

---

| isomer | energy |
|---|---|
| CC(C(=O)S)C(C)(N)N | 0 |
| CC(N)(N)C(C)(O)C=S | 62 ± 3 |
| CC(OC=S)C(C)(N)N | 64 ± 3 |
| C=C(C(O)S)C(C)(N)N | 88 ± 3 |
| CC(N)(N)[C@@]1(C)O[C@H]1S | 122 ± 3 |